Easiest reactions found, calculated (gas phase, electronic energies; reactants and products apart; closed-shell steps only; from a machine-learned potential, ±0.7 kcal/mol)

Reactant: C#CC(=S)CO.NN1C=CC1Br
Product: NN1[C@@H](Br)[C@@H]2SC(CO)=C=C[C@@H]21
Barrier: 15.2 kcal/mol
Reaction energy: -31.7 kcal/mol

Reactant: C#CC(=S)CO.NN1C=CC1Br
Product: C#C/C(=C\O)S[C@@H]1C[C@H](Br)N1N
Barrier: 23.9 kcal/mol
Reaction energy: -36.7 kcal/mol

Reactant: C#CC(=S)CO.NN1C=CC1Br
Product: C#C[C@@H](CO)S[C@@H]1C=C(Br)N1N
Barrier: 24.9 kcal/mol
Reaction energy: -19.2 kcal/mol

Reactant: N[C@@]1(OCO)CC[C@H]1O
Product: C=O.N[C@@]1(O)CC[C@H]1O
Barrier: 53.1 kcal/mol
Reaction energy: 17.3 kcal/mol

Reactant: N[C@@]1(OCO)CC[C@H]1O
Product: NC1(OCO)C=CC1.O
Barrier: 77.6 kcal/mol
Reaction energy: 24.3 kcal/mol

Reactant: N[C@@]1(OCO)CC[C@H]1O
Product: CCC(N)(C=O)OCO
Barrier: 84.0 kcal/mol
Reaction energy: -7.0 kcal/mol

Reactant: Cc1c[nH]nc1Cl.OOCP
Product: Cc1cn[nH]c1Cl.OOCP
Barrier: 38.0 kcal/mol
Reaction energy: 1.6 kcal/mol

Reactant: Cc1c[nH]nc1Cl.OOCP
Product: CC1=CNNC1(Cl)OOCP
Barrier: 45.2 kcal/mol
Reaction energy: 8.9 kcal/mol

Reactant: CP(C)C1=CCCC1CCl
Product: C=C1CCC=C1P(C)C.Cl
Barrier: 57.6 kcal/mol
Reaction energy: 14.6 kcal/mol

Reactant: CP(C)C1=CCCC1CCl
Product: CCl.CP(C)C1=CCC=C1
Barrier: 78.0 kcal/mol
Reaction energy: 21.8 kcal/mol

Reactant: CP(C)C1=CCCC1CCl
Product: C=C/C(=C(\C)CCl)P(C)C
Barrier: 90.0 kcal/mol
Reaction energy: 18.2 kcal/mol

Reactant: CP(C)C1=CCCC1CCl
Product: C/C=C\C(=C\CCl)P(C)C
Barrier: 92.6 kcal/mol
Reaction energy: 18.7 kcal/mol

Reactant: CC/C([SiH2]C)=C(/F)C(C)F
Product: CCC#CC(C)F.C[SiH2]F
Barrier: 42.3 kcal/mol
Reaction energy: -8.0 kcal/mol

Reactant: CC/C([SiH2]C)=C(/F)C(C)F
Product: C/C=C(F)/C(=C/C)[SiH2]C.F
Barrier: 62.2 kcal/mol
Reaction energy: 10.8 kcal/mol

Reactant: CC/C([SiH2]C)=C(/F)C(C)F
Product: C.C=C([SiH2]C)/C(F)=C(\C)F
Barrier: 86.4 kcal/mol
Reaction energy: 22.6 kcal/mol

Reactant: CC/C([SiH2]C)=C(/F)C(C)F
Product: C[SiH2]C1=C(F)[C@@H](C)[C@H]1C.F
Barrier: 89.5 kcal/mol
Reaction energy: 16.0 kcal/mol

Reactant: C=COC(N)(F)Cl
Product: C=COC(=N)F.Cl
Barrier: 27.1 kcal/mol
Reaction energy: 9.1 kcal/mol

Reactant: C=COC(N)(F)Cl
Product: C=COC(=N)Cl.F
Barrier: 45.4 kcal/mol
Reaction energy: 10.3 kcal/mol

Reactant: C=COC(N)(F)Cl
Product: CC=O.N=C(F)Cl
Barrier: 45.7 kcal/mol
Reaction energy: 8.2 kcal/mol

Reactant: C=COC(N)(F)Cl
Product: C=CCl.NC(=O)F
Barrier: 51.9 kcal/mol
Reaction energy: -11.8 kcal/mol

Reactant: C=COC(N)(F)Cl
Product: C=CO.N=C(F)Cl
Barrier: 61.8 kcal/mol
Reaction energy: 17.5 kcal/mol

Reactant: C=COC(N)(F)Cl
Product: C=CF.NC(=O)Cl
Barrier: 64.3 kcal/mol
Reaction energy: -4.2 kcal/mol